[4+2] cycloaddition, calculated (electronic energies, gas phase; relative to separate molecules)

barrier in kcal/mol
C=C(C=N)CO.S=NN1C=C1 → OCC1=CNSN(N2C=C2)C1: 8.1 ± 0.8
C/N=N/C#CCl.C=C=C1ON1C → CN1C/C(=C2\ON2C)C(Cl)=C=N1: 16.6 ± 0.9
CC1=C=NC=C1.OCC#CCl → CC1=CC2N=C1C(CO)=C2Cl: 17.6 ± 2.1
C1=CCSCC1.O=C1PCC1=S → C1C[C@H]2OC3=C(CP3)S[C@H]2CS1: 18.7 ± 0.8
BrC1=NC=NC1.C=C(C)N1CP1 → C[C@]1(N2CP2)C[C@]2(Br)CN1C=N2: 18.9 ± 0.8
CS/C=C/F.O=C=CC1=NNN1 → CS[C@H]1[C@H](F)C(=O)C=C2NNN21: 24.0 ± 0.8
C#CF.N/C(O)=C\N=O → NC1(O)C=NOC=C1F: 24.8 ± 0.6
C=C(Cl)CC=O.CC#CC(C)=O → CC1=C=C(C)OC(Cl)(CC=O)C1: 29.8 ± 0.8
CC#CC(=O)S.CC(Cl)c1ncon1 → CC1=C(C(=O)S)[C@H]2N=C([C@@H](C)Cl)N1O2: 33.0 ± 1.0
CC(N)/C=C\S.COC#CC#N → COC1=C=C=N[C@H]([C@@H](C)N)[C@@H]1S: 35.1 ± 2.2
C#CC(=C)C#C.O=C=CCC=O → C#CC1=C=CC(=O)C(CC=O)C1: 35.3 ± 0.5
C=C(Cl)CC=O.CC#CC(C)=O → CC1=C=C(C)C(Cl)(CC=O)CO1: 43.6 ± 0.8